Loss of acetaldehyde, calculated reaction energy and barrier (electronic energies, gas phase; products apart; closed-shell steps only; from a machine-learned potential)

(reaction energy, barrier; kJ/mol)
- C=CO/C(=C\CC)CC → CC=C=CCC.CC=O: 80 ± 2, 260 ± 2
- CC(=O)Oc1ncccc1C(C)C → CC(C)=C1C=CC=NC1=O.CC=O: 196 ± 4, 282 ± 4
- C[C@H](O)[C@H](C)CCS → CC=O.CCCCS: 56 ± 2, 372 ± 2
- CCC#C[C@H](B(C)N)[C@@H](C)O → CC=O.CCC=C=CB(C)N: 58 ± 3, 182 ± 3
- CC(=O)C(C)(CS)C(C)C → C/C(=C/S)C(C)C.CC=O: 108 ± 3, 337 ± 9
- C=CO[C@H](C)[C@](C)(F)COC → C=CC(C)(F)COC.CC=O: 37 ± 3, 216 ± 3